Calculated reactions, lowest barriers found (electronic energies, gas phase; products apart; closed-shell steps only)

C#CC/C(=C/N)N(C)C
- CN(C)C1=CC=CC1N: ΔE -31 ± 1 kcal/mol, barrier 66 ± 1 kcal/mol
- C#C[C@@H]1[C@H](N)[C@@H]1N(C)C: ΔE 9 ± 1 kcal/mol, barrier 70 ± 1 kcal/mol

C=C[C@@]1(C(=N)Cl)CC[C@@H](S)O1
- C=CC(O)(CCC=S)C(=N)Cl: ΔE 11 ± 1 kcal/mol, barrier 39 ± 1 kcal/mol
- C=C[C@@]1(C#N)CC[C@@H](S)O1.Cl: ΔE 6 ± 1 kcal/mol, barrier 42 ± 1 kcal/mol  (loss of hydrogen chloride)
- N=C(Cl)/C(=C/CS)CCC=O: ΔE -3 ± 1 kcal/mol, barrier 50 ± 1 kcal/mol
- N=C(Cl)[C@]12CCS[C@H](CC1)O2: ΔE -19 ± 1 kcal/mol, barrier 57 ± 2 kcal/mol
- C=C[C@@]1(Cl)CC[C@@H](S)O1.[C-]#[NH+]: ΔE 27 ± 1 kcal/mol, barrier 60 ± 1 kcal/mol
- C=CC(CC)(OC=S)C(=N)Cl: ΔE 11 ± 1 kcal/mol, barrier 79 ± 1 kcal/mol
- C=C/C(=C\CC(O)S)C(=N)Cl: ΔE 8 ± 1 kcal/mol, barrier 86 ± 1 kcal/mol